Retro-[2+2] cycloaddition, calculated (gas phase, no zero-point energy; products apart; closed-shell steps only; from a machine-learned potential)

barrier, reaction energy in kcal/mol
C[C@@H]1C[C@](C)(CC=S)O1 → C=CC.CC(=O)CC=S: 62.3 ± 0.7, 8.5 ± 0.6
C=C1OC=C1Cl → C#CCl.C=C=O: 76.0 ± 0.4, 16.9 ± 0.4
CC[C@@H]1CO[C@@]1(CC)CF → C=CCC.CCC(=O)CF: 65.2 ± 0.7, 4.3 ± 0.7
CC1=NC(C)([SiH2]O)C1 → C=C(C)[SiH2]O.CC#N: 47.8 ± 2.1, -0.4 ± 0.6
CC[C@@H]1CO[C@@]1(CC)CF → C=O.CC/C=C(\CC)CF: 63.1 ± 0.7, 13.6 ± 0.7
C[C@@H]1C[C@H](C)[C@@]1(C)F → C/C=C(\C)F.C=CC: 72.9 ± 2.1, 25.6 ± 0.6